Calculated relative energies of isomers, kcal/mol (electronic energies, gas phase; best shapes found)

CC1=N[C@H](Cl)C[C@](C)(N)C1  0.0
C=C1C[C@@](C)(N)C[C@@H](Cl)N1  1.9 ± 0.7
C=C(C)NC(Cl)CC(C)=N  14.5 ± 0.7
CC(=N)CC(C)(N)/C=C/Cl  18.3 ± 0.7

O=C1CON2CC1S2  0.0
[O-]C1=CC[N+](=S)OC1  24.2 ± 2.1
OC12CON3C[C-]1[S+]32  51.8 ± 0.6

CC1(C)POCC1=O  0.0
CC(C)(P)C(=O)C=O  22.0 ± 0.6
CC1(C)PC1(O)C=O  23.6 ± 0.6

CC1CCB(N)C1  0.0
C=CCCB(C)N  14.7 ± 0.5
C/C=C\B(N)CC  15.1 ± 0.5
C=C(C)CCBN  22.1 ± 0.5
CCC(C)CB=N  23.2 ± 0.5
CC(C)CCB=N  24.3 ± 0.5
CCC(C)C=BN  44.1 ± 0.5
CC(C)C/C=B/N  45.9 ± 0.5